Computed reactions and barriers (electronic energies, gas phase; reactants and products apart; machine-learned potential)

C/C([CH:3](C)[O:2][CH3:1])=[CH:4]/F>>C/C(=[CH:3]\C)[CH2:4]F.[CH2:1]=[O:2]
broken C1–H5, O2–C3; formed C4–H5
barrier 2.21 ± 0.03 eV, energy change 0.50 ± 0.02 eV

C/C([CH:2](C)[O:1]C)=[CH:3]/F>>C/C(=[CH:2]/C)[CH:3](F)[O:1]C
broken O1–C2; formed O1–C3
barrier 3.09 ± 0.03 eV, energy change -0.28 ± 0.02 eV

COC(C)/[C:1]([CH3:2])=[CH:3]\F>>CO[C@@H](C)[C@H:1]1[CH2:2][C@@H:3]1F
broken C2–H4; formed C1–H4, C2–C3
barrier 3.69 ± 0.09 eV, energy change 0.45 ± 0.02 eV

COC([CH3:1])/[C:2](C)=[CH:3]\F>>CO[C@H]1[CH2:1][C@@:2]1(C)[CH2:3]F
broken C1–H4; formed C1–C2, C3–H4
barrier 3.89 ± 0.09 eV, energy change 0.35 ± 0.02 eV

C=C/C(SC)=C1\[CH2:1][N:2]1C>>C=C/C(=[S+]/C)C(=[CH2:1])[N-:2]C
broken C1–N2
barrier 1.49 ± 0.09 eV, energy change 0.69 ± 0.09 eV

CS/C(C=[CH2:1])=C1/[CH2:2][N:3]1C>>CSC1=C[CH2:1][CH2:2]/C1=[N:3]/C
broken C2–N3; formed C1–C2
barrier 1.56 ± 0.03 eV, energy change -1.75 ± 0.03 eV

CS/C(C=[CH2:1])=[C:2]1/CN1C>>CSC1=C[CH2:1][C:2]12CN2C
formed C1–C2
barrier 1.59 ± 0.03 eV, energy change 0.01 ± 0.03 eV

CS/C(C=[CH2:1])=C1/[CH2:2][N:3]1C>>CSC1=C[CH2:1][CH2:2]/C1=[N:3]\C
broken C2–N3; formed C1–C2
barrier 1.70 ± 0.09 eV, energy change -1.95 ± 0.03 eV

CS/C(C=[CH2:1])=C1\N(C)[CH2:2]1>>CS/C(=C/[CH3:1])C1=[CH:2]N1C
broken C2–H3; formed C1–H3
barrier 3.80 ± 0.09 eV, energy change 1.21 ± 0.03 eV

N=C1C[CH:2]1N=[CH2:1].OCS/[N:3]=[CH:4]/F>>N=C1C/[C:2]1=N/[CH2:1][CH:4](F)[NH:3]SCO
broken C2–H5; formed C1–C4, H5–N3
barrier 1.61 ± 0.04 eV, energy change -0.62 ± 0.04 eV

C=NC1C(=[NH:2])[CH2:1]1.OCS/[N:3]=[CH:4]/F>>C=N[C@@H]1C([NH:2][C@H:4](F)[NH:3]SCO)=[CH:1]1
broken C1–H5; formed N2–C4, H5–N3
barrier 2.10 ± 0.04 eV, energy change -0.40 ± 0.04 eV

C(/[SH:1])=[CH:2]/C1CCO[CH:3]=[N:4]1>>C(=[S:1])[C@@H:2]1[C@H]2CCO[C@@H:3]1[NH:4]2
broken S1–H5; formed C2–C3, N4–H5
barrier 1.66 ± 0.03 eV, energy change 0.89 ± 0.03 eV

S/C=C\[CH:1]1N=C[O:4][CH2:3][CH2:2]1>>S/C=C\[CH:1]=N\C=[O:4].[CH2:2]=[CH2:3]
broken C1–C2, C3–O4
barrier 2.13 ± 0.03 eV, energy change 1.09 ± 0.03 eV

C1=NC(/[CH:2]=C\[SH:1])CCO1>>C1=NC([CH2:2]C=[S:1])CCO1
broken S1–H3; formed C2–H3
barrier 2.16 ± 0.03 eV, energy change -0.06 ± 0.03 eV

C1=N[CH:2](/C=C\[SH:1])[CH2:3]CO1>>C(/C=[CH:2]/N=C\OC[CH3:3])=[S:1]
broken S1–H4, C2–C3; formed C3–H4
barrier 2.64 ± 0.03 eV, energy change 0.51 ± 0.03 eV

S/C=C\C1N=C[O:3][CH2:2][CH2:1]1>>S/C=C\C(/N=C\[OH:3])[CH:1]=[CH2:2]
broken C1–H4, C2–O3; formed O3–H4
barrier 3.67 ± 0.03 eV, energy change 0.51 ± 0.03 eV

S/C=C\C1C[CH2:1][O:2][CH:3]=N1>>S/C=C\C(C[CH:1]=[O:2])N=[CH2:3]
broken C1–H4, O2–C3; formed C3–H4
barrier 3.93 ± 0.03 eV, energy change 0.62 ± 0.03 eV